Loss of hydrogen chloride, calculated barrier and reaction energy (electronic energies, gas phase; products apart; closed-shell steps only; from a machine-learned potential, ±0.6 kcal/mol)

barrier, reaction energy in kcal/mol
- C=C(Cl)OC/C(=N/N)SN → C#COC/C(=N/N)SN.Cl: 64.5, +40.9
- CC1(Cl)CNOC1 → CC1=CNOC1.Cl: 59.1, +18.8
- C=N[C@@H]1C[C@]1(C)Cl → C=NC1C=C1C.Cl: 75.9, +36.1
- CC(C)(Cl)C1SC1=O → CC(C)=C1SC1=O.Cl: 59.5, +21.3
- BC1=NCC=C1CCl → BC1=NC=CC1=C.Cl: 59.3, +13.4
- PCC1(Cl)COCN1 → Cl.PCC1=COCN1: 27.8, +18.3